[4+2] cycloaddition, calculated (electronic energies, gas phase; relative to separate molecules; closed-shell steps only; machine-learned potential)

reaction energy, barrier in eV
C1=CCC=C1.O=C=O>>O=C1O[C@@H]2C=C[C@H]1C2  0.65 ± 0.02  1.71 ± 0.01
CSC=C=S.O=C=C1C=CC1>>CS/C=C1/SC(=O)C2=CC1C2  -1.01 ± 0.03  0.37 ± 0.03
Nc1ccccc1.O=C=O>>NC1=C[C@@H]2C=C[C@H]1OC2=O  1.97 ± 0.03  2.88 ± 0.03
C=CC(=C)OC.O=C=O>>COC1=CCOC(=O)C1  0.08 ± 0.02  1.73 ± 0.02
CC/C=C(/C)Br.S=C=C1C=CO1>>CC[C@@H]1C(=S)C2=C[C@@H](O2)[C@]1(C)Br  -0.72 ± 0.04  1.13 ± 0.04
CC/C=C(/C)Br.S=C=C1C=CO1>>CC[C@@H]1C(=S)C2=C[C@H](O2)[C@]1(C)Br  -0.57 ± 0.04  1.12 ± 0.04
C#CPNOC.C=CC=C=NN>>CONPC1=CCC=C/C1=N\N  -3.38 ± 0.04  0.86 ± 0.04
C=C/C=C/OC.O=C=O>>COC1C=CCC(=O)O1  -0.03 ± 0.02  1.51 ± 0.02
BrC1=CCSS1.C#CC(=C)NC>>CNC1=C=C[C@@]2(Br)SSC[C@H]2C1  -1.35 ± 0.04  1.09 ± 0.04
C=C/C=C/OC.O=C=O>>COC1C=CCOC1=O  0.41 ± 0.02  2.16 ± 0.02